Computed reactions and their energies (gas phase, electronic energies; relative to separate molecules; products apart, ions in contact; closed-shell steps only; ±0.7 kcal/mol)

From C/C(=C(\N)S)N(C)N(C)C

| product | reaction energy (kcal/mol) | kind |
|---|---|---|
| C/C(=C(\[NH3+])[S-])N(C)N(C)C | +19 | [1,3] hydrogen shift |
| C/C(=C(\[NH-])[SH2+])N(C)N(C)C | +58 | [1,3] hydrogen shift |

From CC1(O)C=C=CCS1

| product | reaction energy (kcal/mol) | kind |
|---|---|---|
| C#C/C=C(\C)O.C=S | +19 | retro-[4+2] cycloaddition |
| C#CC=C.CC(O)=S | +5 | retro-[4+2] cycloaddition |
| CC(=O)C=C=CCS | -19 |  |
| C=C1C=C=CCS1.O | +12 | loss of water |

From CC(F)C(O)=S.O=C1S[C@H]2C[C@@H]12

| product | reaction energy (kcal/mol) | kind |
|---|---|---|
| C[C@H](F)C(=S)OC(=O)[C@@H]1C[C@@H]1S | -12 |  |
| C/C(F)=C(\O)SO[C@@H]1S[C@H]2C[C@H]21 | +31 | addition |

From CCC1(Cl)CCO1

| product | reaction energy (kcal/mol) | kind |
|---|---|---|
| C/C=C1/CCO1.Cl | +20 | loss of hydrogen chloride |
| CCC1=CCO1.Cl | +26 | loss of hydrogen chloride |
| CCC(=O)CCCl | -20 |  |
| C=C.CCC(=O)Cl | +1 | retro-[2+2] cycloaddition |
| C=C(Cl)CC.C=O | +16 | retro-[2+2] cycloaddition |
| CCC1=CC[OH+]1.[Cl-] | +71 | loss of chloride |

From C/C=C1\OC(=O)CSC[SiH2]1

| product | reaction energy (kcal/mol) | kind |
|---|---|---|
| C/C=C\[SiH]1CSCC(=O)O1 | -41 |  |
| C=C(O)O/C(=C\C)[SiH2]C=S | +40 |  |
| CCC(=O)[SiH2]CSC=C=O | +21 |  |
| C=CC(=O)[SiH2]CSCC=O | +23 |  |

From C=C(N)C1C(=C)NC1(C)C

| product | reaction energy (kcal/mol) | kind |
|---|---|---|
| C=C1N[C@]2(C)NC(C)(C)[C@H]12 | +9 |  |
| C=C1NC(C)(C)C1C(C)=N | -2 | [1,3] hydrogen shift |
| C=C(N)[C@H]1[C@@H]2CN2C1(C)C | +19 |  |

From C=C1OCNC1OF

| product | reaction energy (kcal/mol) | kind |
|---|---|---|
| C=C1OCNC(F)O1 | -78 |  |
| C=C(F)OCNC=O | -82 |  |
| C=C1OCNOC1F | -39 |  |
| C=C1C=NCO1.OF | +11 |  |
| C=C1OCNC1=O.F | -90 | loss of hydrogen fluoride |
| C=NC(OF)C(=C)O | +9 |  |

From C#CC(=N)C1CC=NC1

| product | reaction energy (kcal/mol) | kind |
|---|---|---|
| C1=CN2C[C@H]3C[C@@H]2NC=13 | +61 |  |

From C#CCC(C#C)SC

| product | reaction energy (kcal/mol) | kind |
|---|---|---|
| C#CCC=C=C.C=S | +25 |  |

From C=C1CCCC(=S)C1F

| product | reaction energy (kcal/mol) | kind |
|---|---|---|
| C=C1CCCC(S)=C1F | -5 |  |
| C=C1CCC=C(S)C1F | +1 | [1,3] hydrogen shift |
| F[C@]12C[C@H]1CCCC2=S | +8 |  |
| FCC1=CC(=S)CCC1 | -6 | [1,3] shift of a group |

From C/C(F)=C1\CC(=S)SC1O

| product | reaction energy (kcal/mol) | kind |
|---|---|---|
| C/C(F)=C(/C=O)CC(=S)S | +5 |  |
| CC1(F)SC(=S)C/C1=C\O | -2 | [3,3] sigmatropic shift |
| C=C(F)[C@]12C[C@@]1(S)S[C@H]2O | +34 |  |
| C=C(F)/C(=C/O)CC(=S)S | +14 |  |
| C/C(F)=C1\C=C(S)SC1O | +5 | [1,3] hydrogen shift |
| C/C(F)=C(\CC=S)C(O)=S | +10 |  |
| C/C(F)=C1\C[C@]2(S)O[C@H]1S2 | +28 |  |

From CCC/N=N/C(=C=N)CO

| product | reaction energy (kcal/mol) | kind |
|---|---|---|
| C=O.CCCNN=C=C=N | +39 | loss of formaldehyde |
| C=C.C=NNC(=C=N)CO | +34 | loss of ethylene |
| CCC/N=[NH+]/[C-](C#N)CO | -7 | [1,4] hydrogen shift |
| CC/C=N/NC(=C=N)CO | +4 | [1,3] hydrogen shift |
| C=O.CCC/N=N/C=C=N | +23 | loss of formaldehyde |